[1,3] hydrogen shift: 15 computed examples (gas phase, electronic energies; closed-shell steps only)

(barrier, reaction energy; kcal/mol)
C[C@H]1C(=O)[C@@H]2O[C@H]1[C@H]2O>>C[C@H]1C(O)=C2O[C@H]1[C@H]2O  86.8 ± 0.4  66.9 ± 0.4
NCC(=O)NCC(=O)O>>NC/C(O)=N\CC(=O)O  56.2 ± 0.6  17.6 ± 0.6
CC(=O)NC(N)C(=O)NCC(F)F>>CC(=O)N/C(N)=C(\[O-])[NH2+]CC(F)F  81.9 ± 0.9  42.5 ± 0.9
CC(=N)C(N)=C=NNCN>>CC(=N)C(=N)/C=N/NCN  55.6 ± 0.7  -18.0 ± 0.7
CSC(N)C(=O)NCN(C)C>>CSC(N)/C([O-])=N/C[NH+](C)C  41.9 ± 0.8  15.8 ± 0.8
NCC(=O)NC[SiH3]>>NC/C(O)=N\C[SiH3]  51.4 ± 0.5  15.6 ± 0.5
CCNC(=O)C(N)Br>>CC/N=C(/O)C(N)Br  51.1 ± 0.6  15.9 ± 0.6
NCC(=O)NCCO>>N/C=C(/O)NCCO  69.4 ± 0.6  26.1 ± 0.6
NC(C(=O)NCC(F)F)C(F)F>>N/C(=C(\O)NCC(F)F)C(F)F  72.0 ± 0.8  23.4 ± 0.8
COC(C)C(N)=C=C(C)O>>COC(C)/C(N)=C\C(C)=O  37.0 ± 0.7  -30.3 ± 0.7
CNC(C)(COC)OC>>C[NH2+]C(C)([CH-]OC)OC  71.8 ± 0.6  66.2 ± 0.6
C=CC(=C=O)N=C=O>>C=C=C(C=O)N=C=O  62.1 ± 0.6  3.8 ± 0.6
NCC(=O)NCOC(F)(F)F>>NC/C(O)=N\COC(F)(F)F  50.1 ± 0.8  17.6 ± 0.8
COCNC(=O)C(N)C#N>>COCN/C(O)=C(\N)C#N  58.9 ± 0.7  12.1 ± 0.7
COC(N)C(=O)NCCC#N>>COC(N)/C(O)=N\CCC#N  51.0 ± 0.8  16.5 ± 0.8